Loss of hydrogen bromide, calculated (gas phase, no zero-point energy; products apart; closed-shell steps only; ±0.03 eV)

barrier, reaction energy in eV
C[C@@]1(CO)OC[C@H]1Br | Br.CC1(CO)C=CO1 | 2.92 | 1.09
NC[C@@H]1OCCC(=O)[C@H]1Br | Br.NCC1=CC(=O)CCO1 | 2.59 | 0.39
O=C1CC(CBr)N1 | Br.C=C1CC(=O)N1 | 2.86 | 0.83
COP(C)C1(Br)CCNOC1 | Br.COP(C)C1=CONCC1 | 2.12 | 0.66
COC(=O)[C@@](C)(N)[C@@H](O)Br | Br.COC(=O)C(C)(N)C=O | 1.59 | 0.79
CC(=O)C(O)=C=CBr | Br.C#CC(=O)C(C)=O | 1.77 | 0.85
COP(C)C1(Br)CCNOC1 | Br.COP(C)C1=CCNOC1 | 2.26 | 0.94
Br[C@@]12C[C@@H]1N2 | Br.C1C2=NC12 | 2.10 | 1.32
CCCC#CC(Br)Br | Br.CCC=C=C=CBr | 2.22 | 0.98
SCOC(Br)CBr | Br.SCO/C=C/Br | 1.99 | 1.14
CC(C)(Br)C(Cl)CPN | Br.CC(C)=C(Cl)CPN | 2.25 | 0.83
O=C1S[C@@H](Br)[C@@H]1Br | Br.O=C1SC=C1Br | 2.29 | 1.16